Loss of hydrogen bromide: 12 computed examples (electronic energies, gas phase; closed-shell steps only; machine-learned potential, ±0.5 kcal/mol)

(barrier; kcal/mol)
C[Si@H]1CCO[C@@]1(S)Br | Br.C[SiH]1CCOC1=S | 22.9
C[C@]1(Br)OCO[C@H]1N | Br.C=C1OCOC1N | 31.9
OC/N=C\Br | Br.[C-]#[N+]CO | 36.0
CC(Br)OCCN | Br.C=COCCN | 38.3
C/N=C(\CBr)C(=O)C(C)CO | Br.C=NC(=C)C(=O)C(C)CO | 50.5
COCS/C(OC)=C(\O)Br | Br.COCSC(=C=O)OC | 53.6
ClC1(Br)CSC1 | Br.ClC1=CSC1 | 55.5
ClC1CC=C1CBr | Br.C=C1C=CC1Cl | 55.6
CC(=O)/C(C=O)=C(\C)Br | Br.C=C=C(C=O)C(C)=O | 63.8
C[C@]1(Br)C[C@@H]1F | Br.C=C1CC1F | 66.1
C[C@]1(Br)C[C@@H]1F | Br.CC1=CC1F | 66.9
C=C(Br)CCS | Br.C=C=CCS | 70.7